Computed reactions, easiest found (gas phase, electronic energies; reactants and products apart; machine-learned potential, ±0.5 kcal/mol)

reactant: C[C@H](C#N)[C@H](N)O
product: CC(C#N)C=O.N
reaction energy: 14.1 kcal/mol
barrier: 41.4 kcal/mol

reactant: C[C@H](C#N)[C@H](N)O
product: CC=C=N.NC=O
reaction energy: 28.1 kcal/mol
barrier: 46.6 kcal/mol

reactant: C[C@H](C#N)[C@H](N)O
product: CC=C=N.N=CO
reaction energy: 38.8 kcal/mol
barrier: 53.2 kcal/mol

reactant: C[C@H](C#N)[C@H](N)O
product: CC(C#N)C=N.O
reaction energy: 15.6 kcal/mol
barrier: 58.3 kcal/mol

reactant: C[C@H](C#N)[C@H](N)O
product: C/C(C#N)=C\N.O
reaction energy: 10.5 kcal/mol
barrier: 59.3 kcal/mol

reactant: C[C@H](C#N)[C@H](N)O
product: CCC#N.NC=O
reaction energy: 0.6 kcal/mol
barrier: 62.3 kcal/mol

reactant: C[C@H](C#N)[C@H](N)O
product: C[C@@H]1C(=N)N[C@@H]1O
reaction energy: 14.8 kcal/mol
barrier: 90.2 kcal/mol

reactant: CS.[SiH3]C1C=CCC1
product: CS[C@H]1CCC[C@@H]1[SiH3]
reaction energy: -21.7 kcal/mol
barrier: 41.7 kcal/mol

reactant: CS.[SiH3]C1C=CCC1
product: CS[C@H]1CC[C@@H]([SiH3])C1
reaction energy: -21.2 kcal/mol
barrier: 44.1 kcal/mol

reactant: CS.[SiH3]C1C=CCC1
product: CS[SiH2]C1C=CCC1.[H][H]
reaction energy: -11.0 kcal/mol
barrier: 46.0 kcal/mol

reactant: CS.[SiH3]C1C=CCC1
product: C1=CCCC1.CS[SiH3]
reaction energy: -14.6 kcal/mol
barrier: 52.8 kcal/mol

reactant: CS.[SiH3]C1C=CCC1
product: [SiH3][C@H]1CCC[C@@H]1CS
reaction energy: -22.0 kcal/mol
barrier: 84.6 kcal/mol